Addition, calculated reaction energy and barrier (gas phase, no zero-point energy; relative to separate molecules; closed-shell steps only)

(reaction energy, barrier; kcal/mol)
BCC1(Br)CN1.O/C=C(/F)CP → OC[C@](F)(BC[C@]1(Br)CN1)CP: -32.8 ± 0.8, 1.0 ± 0.8
CC(=O)NCC=O.Cl → CC(O)(Cl)NCC=O: 4.9 ± 0.6, 11.0 ± 0.6
CC(=O)c1cccs1.O=CO → CC(O)(OC=O)c1cccs1: -4.8 ± 0.8, 11.7 ± 0.8
C=[N+](C)[O-].NCC=O → CN(O)CNCC=O: -17.1 ± 0.6, 22.7 ± 0.6
C=CCC=O.Cl → C=CCC(O)Cl: -13.1 ± 0.4, 22.8 ± 0.4
C=P.N#CCC=O → CPN=C=CC=O: -17.8 ± 0.5, 23.1 ± 0.5
CC(=O)F.CN → CNC(C)(O)F: -7.1 ± 0.4, 29.3 ± 0.4
C#CCC=O.C=COC → COC(C)C=C=CC=O: -29.3 ± 0.4, 29.5 ± 0.4
C=C=CC1CO1.NCC(=O)CCl → NC[C@](O)(CCl)CC#C[C@H]1CO1: -17.6 ± 0.8, 30.4 ± 0.9
C=N/C(Cl)=C\F.OC1=C(S)C1 → CN(/C(Cl)=C\F)C1(S)C=C1O: -23.9 ± 0.8, 30.8 ± 0.8
C1=CCC=C1.CC(=O)C=O → CC(=O)C(=O)C1C=CCC1: -26.6 ± 0.4, 34.5 ± 0.4
CCC=O.[SiH4] → CCCO[SiH3]: -40.4 ± 0.3, 34.6 ± 0.4
COC(=O)CC=O.S → COC(=O)CC(O)S: -13.3 ± 0.6, 36.7 ± 0.6
Br.O=CCCc1ccccc1 → O=CCCC1(Br)C=CC=CC1: 12.2 ± 0.8, 38.6 ± 0.8
C1=CCC=C1.O=CCF → F/C=C/OC1CC=CC1: -2.2 ± 0.6, 40.9 ± 0.7
C=CC(=C)OC.O=CCC(F)F → C=C(OC)C(C)O/C=C/C(F)F: -5.8 ± 0.8, 41.9 ± 0.8
C#CCCC=O.CC(=O)O → C=C(O)OC(=C)CCC=O: -3.6 ± 0.4, 43.0 ± 0.4
O=CCBr.c1cc[nH]c1 → Br/C=C/OC1C=CNC1: 17.8 ± 0.6, 43.7 ± 0.6
CC(=O)Cc1ccccc1.Cl → CC(=O)CC1(Cl)C=CC=CC1: 16.2 ± 0.8, 43.9 ± 0.8
C=[N+]=[N-].CC(=O)c1ccco1 → C#[N+][N-]C1CC=C(C(C)=O)O1: 20.2 ± 0.8, 48.8 ± 0.8
C1=CCC=C1.CC(=O)[Si](C)(C)C → C[Si](C)(C)C(=O)CC1C=CCC1: -18.8 ± 0.8, 48.9 ± 0.8
C=CC(O)(F)S.C=CNC(C)N → C=C[C@](O)(F)SCCN[C@@H](C)N: -15.9 ± 0.8, 57.5 ± 0.9
C#N.C=CC(C)=O → C/C=C(/C)OC#N: -0.1 ± 0.5, 58.0 ± 0.5
C=CCC(C)=O.c1c[nH]cn1 → C=C(CC(C)=O)C1N=CCN1: 2.2 ± 0.8, 58.4 ± 0.8
C1=CCC=C1.COC(C)=O → COC(C)(O)C1=CCC=C1: 1.7 ± 0.4, 78.8 ± 0.5